Calculated reactions, lowest barriers found (electronic energies, gas phase; reactants and products apart; closed-shell steps only)

From CNCC1N=CCN1
1. CN1C[C@@H]2NC[C@H]1N2; activation energy 57.1 ± 0.6 kcal/mol, energy change 3.0 ± 0.6 kcal/mol
2. CNC/C=N\CC=N; activation energy 65.0 ± 0.6 kcal/mol, energy change 17.6 ± 0.6 kcal/mol
3. [C-]#[N+]C(CNC)NC; activation energy 72.5 ± 0.6 kcal/mol, energy change 19.5 ± 0.6 kcal/mol
4. CNCC1N[C]CN1; activation energy 77.8 ± 0.6 kcal/mol, energy change 33.7 ± 0.6 kcal/mol
5. C=NC(CNC)N=C; activation energy 86.8 ± 2.1 kcal/mol, energy change 22.0 ± 0.6 kcal/mol


From C=C1[C@@H]2C[C@@](O)(O[C@@H]2C)[C@H]1C
1. C=CO[C@]1(O)CC=C(C)[C@@H]1C; activation energy 55.6 ± 0.5 kcal/mol, energy change 11.4 ± 0.4 kcal/mol
2. C=C(CC)[C@@H]1CC(=O)O[C@@H]1C; activation energy 75.5 ± 0.5 kcal/mol, energy change -11.7 ± 0.5 kcal/mol
3. C=C1[C@H](C)C(=O)O[C@H](C)[C@H]1C; activation energy 76.5 ± 0.4 kcal/mol, energy change -12.1 ± 0.4 kcal/mol
4. C=C1[C@@H](C(C)=O)C[C@H](O)[C@H]1C; activation energy 89.5 ± 2.0 kcal/mol, energy change -1.5 ± 0.4 kcal/mol


From CCCNOC(N)C=C=S
1. CCC=N.NC(O)C=C=S; activation energy 61.9 ± 0.7 kcal/mol, energy change -21.1 ± 0.7 kcal/mol


From CN(S)CCO.OCC(F)(Cl)Cl
1. C/[N+]([S-])=C/CO.Cl.OCC(F)Cl; activation energy 65.0 ± 0.8 kcal/mol, energy change 7.1 ± 0.8 kcal/mol